Calculated start, saddle point and product (gas phase, no zero-point energy; ±0.02 eV)

C=C(S)/C(Cl)=C\N → C/C(S)=C(/Cl)C=N ([1,5] hydrogen shift)

Start (Å)
C -0.56 -1.55 -0.71
C -0.97 -0.33 -0.33
S -2.35 0.41 -1.15
C -0.28 0.42 0.72
Cl -1.26 1.16 1.95
C 1.05 0.60 0.79
N 1.99 0.05 -0.06
H 0.23 -2.05 -0.17
H -1.04 -2.07 -1.53
H -2.22 1.62 -0.59
H 1.45 1.20 1.59
H 1.62 -0.31 -0.93
H 2.81 0.62 -0.20

Saddle point (Å), 1.10 eV above the start
C -0.14 -1.20 -1.01
C -0.89 -0.25 -0.26
S -2.47 0.16 -0.88
C -0.30 0.43 0.80
Cl -1.20 1.49 1.84
C 1.10 0.57 0.84
N 1.90 -0.19 0.11
H 0.23 -2.04 -0.44
H -0.55 -1.47 -1.98
H -2.65 1.31 -0.21
H 1.50 1.40 1.41
H 1.13 -0.67 -0.81
H 2.82 0.23 -0.03

Product (Å), -0.14 eV from the start
C -0.11 -1.10 -1.23
C -0.82 -0.10 -0.36
S -2.53 -0.06 -0.68
C -0.19 0.66 0.56
Cl -1.06 1.81 1.53
C 1.25 0.65 0.87
N 2.05 -0.26 0.47
H 0.11 -2.00 -0.67
H -0.74 -1.36 -2.08
H -2.88 0.81 0.27
H 1.57 1.49 1.49
H 0.84 -0.70 -1.58
H 2.99 -0.05 0.79

Bond lengths, start to saddle to product (Å; atoms in order): N7–H12 1.01, 1.30, 2.42; C1–H12 2.52, 1.39, 1.09


NC#CC1=CCSC1 → C=C(C#CN)CC=S

Start (Å)
N 0.12 -3.46 -1.25
C 0.06 -2.20 -0.77
C 0.07 -1.06 -0.36
C 0.05 0.29 0.06
C 0.40 0.74 1.28
C 0.34 2.21 1.51
S -0.28 2.94 -0.04
C -0.39 1.35 -0.92
H 0.37 -4.15 -0.56
H -0.69 -3.74 -1.77
H 0.73 0.07 2.07
H 1.32 2.62 1.75
H -0.34 2.46 2.33
H -1.41 1.17 -1.26
H 0.27 1.35 -1.80

Saddle point (Å), 2.88 eV above the start
N 0.69 -3.55 -0.74
C 0.44 -2.23 -0.57
C 0.24 -1.04 -0.49
C 0.00 0.37 -0.38
C 0.24 0.95 0.91
C -0.05 2.28 1.38
S -0.66 3.65 0.55
C -0.41 1.09 -1.46
H 1.43 -3.91 -0.15
H -0.13 -4.13 -0.68
H 0.60 0.27 1.68
H 0.38 2.46 2.37
H -1.01 1.64 1.61
H -0.62 2.15 -1.36
H -0.54 0.59 -2.41

Product (Å), +0.91 eV from the start
N 1.87 -2.38 -1.41
C 0.96 -1.50 -0.93
C 0.17 -0.65 -0.58
C -0.77 0.27 -0.05
C -0.42 0.85 1.30
C 0.72 1.84 1.31
S 1.21 2.75 0.08
C -1.92 0.57 -0.67
H 2.29 -2.97 -0.71
H 1.53 -2.93 -2.18
H -0.17 0.04 1.99
H 1.21 1.94 2.27
H -1.29 1.37 1.72
H -2.61 1.27 -0.24
H -2.17 0.12 -1.62

Bond lengths, start to saddle to product (Å; atoms in order): C6–H13 1.09, 1.18, 2.10; S7–C8 1.82, 3.26, 3.89; C5–H13 2.15, 1.60, 1.09